Isomers by computed energy, kcal/mol (electronic energies, gas phase; best shapes found; ±0.6 kcal/mol)

O=C(CS)OCCCO < OCCCO/C(O)=C\S < OCCCOC1(O)CS1
0.0, 23.8, 26.1

CN(O)C/C(N)=N/N < CN(O)CC(=N)NN < CN1CC(N)(NN)O1
0.0, 4.3, 16.7